Easiest reactions found, calculated (electronic energies, gas phase; reactants and products apart; closed-shell steps only)

product, barrier, reaction energy (kcal/mol)

**CN(C)SCO.PC(S)/C=C/Br**
CN(C)SCO[C@@H](CBr)[C@@H](P)S	54.3 ± 0.8	-18.1 ± 0.8
CN(C)SCO[C@@H](Br)C[C@H](P)S	55.8 ± 0.8	-18.2 ± 0.8
CN(C[C@@H](Br)C[C@@H](P)S)SCO	90.8 ± 0.9	-26.4 ± 0.8

---

**C=C1C=CC=N1.CC1(O)ON1P**
C=C1C=CC=N1.CC(=O)N(O)P	13.5 ± 0.8	-23.7 ± 0.8
C=C1N=C[C@@H]2[C@H]1N2P.CC(=O)O	42.0 ± 2.2	-40.6 ± 0.9

---

**C=CC(O)OC#CO**
O=C=C(O)C/C=C/O	16.7 ± 0.3	-38.5 ± 0.3
C=CC=O.O=C=CO	19.8 ± 0.3	-18.7 ± 0.4
C=CC=O.OC#CO	39.1 ± 2.0	10.4 ± 0.3
C=C=CO.O=C=CO	42.0 ± 0.3	6.0 ± 0.4

---

**C[C@@H]1C[SiH2]O[C@@](C)(CO)C1**
C/C(=C\O)CC(C)C[SiH2]O	68.9 ± 0.7	8.0 ± 0.7
C=O.C[C@@H]1C[SiH2]O[C@H](C)C1	95.1 ± 0.7	21.4 ± 0.7

---

**C=CCC(C)(OC)C(=C)O**
CO[C@@]1(C)C[C@@H](C)CC1=O	43.4 ± 0.4	-27.4 ± 0.4
C=C(O)C(=C)OC.C=CC	60.7 ± 0.4	20.0 ± 0.4
CO[C@@]1(C)C[C@@H]2CC[C@]21O	80.9 ± 2.1	55.7 ± 0.5
C=C=O.C=CCC(C)OC	96.6 ± 0.4	18.1 ± 0.4

---

**ClC1COC=N1.F[C@@H]1C[C@@]12NO2**
F[C@@H]1C[C@]12ON2[C@H]1N[C@@H](Cl)CO1	41.8 ± 0.8	-14.1 ± 0.8

---

**C/N=C/NSCCN**
CN/C=N/SCCN	46.9 ± 0.6	-1.4 ± 0.6
CN(C=N)SCCN	49.5 ± 0.6	0.5 ± 0.6
C=CSN/C=N/C.N	64.9 ± 0.6	17.3 ± 0.6
C/N=C/N.NCC=S	71.6 ± 0.6	13.4 ± 0.6
C/N=C/NSC.C=N	106.1 ± 0.6	24.9 ± 0.6

---

**CONC1=NCS1**
C=NC(=S)NOC	20.1 ± 0.5	-5.5 ± 0.5
C=O.N=C1NCS1	37.4 ± 0.5	-26.9 ± 0.5
C=S.CONC#N	52.5 ± 0.5	22.9 ± 0.5
CO/N=C1/NCS1	55.5 ± 0.5	-5.2 ± 0.5

---

**CCC1=CSCS1**
CCC1[C]SCS1	58.5 ± 0.5	40.0 ± 0.5
CCC(=S)C1CS1	63.2 ± 0.5	12.7 ± 0.5
CCC1C=[S+][CH-]S1	67.2 ± 0.5	33.8 ± 0.5

---

**B[C@@H](C)[C@@H]1CN1**
CC1[BH2-]C[NH+]=C1	15.1 ± 0.4	-17.5 ± 0.4
[BH3-]C(C)C1=[NH+]C1	28.6 ± 0.4	25.5 ± 0.4
[BH2-]=C(C)C1C[NH2+]1	42.3 ± 0.4	25.5 ± 0.4

---

**C/C=C(/N)CSCC(S)Br**
Br.C/C=C(/N)CSCC=S	37.8 ± 0.7	17.0 ± 0.7
Br.C/C=C(/N)CS/C=C/S	48.7 ± 0.7	18.1 ± 0.7
C=CC(=C)N.SCC(S)Br	58.0 ± 0.7	19.9 ± 0.7
C=C(N)[C@@H](C)SC[C@H](S)Br	60.2 ± 2.1	0.1 ± 0.7
C[C@@H]1S[C@@H](Br)CSC[C@@H]1N	61.4 ± 2.1	-11.5 ± 0.7
CCC(=N)CSCC(S)Br	66.4 ± 0.7	-4.2 ± 0.7
C/C=C(/N)CSC.S=CBr	84.5 ± 0.7	23.1 ± 0.7
CC=C=N.CSCC(S)Br	115.4 ± 0.7	30.8 ± 0.7

---

**C=CC(C)(N)/C=N/C**
C=C[C@@]1(C)N[C@H]1NC	59.4 ± 0.6	14.6 ± 0.6
C/N=C/[C@@]1(C)N[C@@H]1C	76.1 ± 0.6	4.3 ± 0.6
C=C/C(C)=C\N=C.N	80.0 ± 0.6	10.2 ± 0.6